Computed activation energies (electronic energies, gas phase; relative to separate molecules; closed-shell steps only; from a machine-learned potential)

Reactions of CCOC(=S)C#CC(=S)OC
* CC=O.COC(=S)C=C=C=S, Ea = 56.1 ± 0.8 kcal/mol
* C=O.CCOC(=S)C=C=C=S, Ea = 59.3 ± 0.8 kcal/mol
* C=C.COC(=S)C#CC(O)=S, Ea = 65.2 ± 0.8 kcal/mol
* COC1=C(C2CCOC2=S)S1, Ea = 71.1 ± 0.8 kcal/mol

* * *

Reactions of C/C=N\C(F)=S.FC1ONC1=S
* C[C@H]1N=C(F)S[C@@]2(NO[C@H]2F)S1, Ea = 7.8 ± 0.9 kcal/mol

* * *

Reactions of C#CCC(C)(O)C(C)=O
* C=C=C.CC(=O)C(C)=O, Ea = 43.6 ± 0.4 kcal/mol
* C=C(O)C(C)=O.C=C=C, Ea = 53.4 ± 0.4 kcal/mol
* C#CC[C@]1(C)O[C@]1(C)O, Ea = 54.4 ± 0.4 kcal/mol
* C#C/C=C(/C)C(C)=O.O, Ea = 63.6 ± 0.4 kcal/mol
* C#CCC(=C)C(C)=O.O, Ea = 71.5 ± 0.4 kcal/mol
* C#CCC(C)(O)C(=C)O, Ea = 72.3 ± 0.4 kcal/mol
* C#CC.CC(=O)C(C)=O, Ea = 90.8 ± 0.4 kcal/mol
* C.C#CCC(=O)C(C)=O, Ea = 100.3 ± 0.4 kcal/mol

* * *

Reactions of C#CC1=CC1F.O/C(F)=C/CS
* C#C[C@]1([C@H](CS)C(=O)F)C[C@@H]1F, Ea = 14.5 ± 0.8 kcal/mol
* C=C(C1=C[C@H]1F)[C@H](CS)C(=O)F, Ea = 20.0 ± 0.9 kcal/mol
* O/C(F)=C/CSC=C=C1CC1F, Ea = 38.3 ± 0.8 kcal/mol

* * *

Reactions of C=NC(=S)O/C(Br)=C\C
* C/C=C(/Br)OC1=NCS1, Ea = 24.4 ± 0.6 kcal/mol
* CC(CN=C=S)C(=O)Br, Ea = 24.5 ± 0.6 kcal/mol
* CC=C=O.S=C=NCBr, Ea = 40.0 ± 0.7 kcal/mol
* C=CC(=O)Br.C=NC=S, Ea = 58.2 ± 0.7 kcal/mol

* * *

Reactions of CCC1(O)OCCOP1
* CCC(=O)POCCO, Ea = 45.1 ± 0.6 kcal/mol
* CCC(O)P1OCCO1, Ea = 46.7 ± 0.7 kcal/mol
* CC/C(O)=P/OCCO, Ea = 55.6 ± 0.6 kcal/mol
* CCC1OCCOP1O, Ea = 57.0 ± 0.7 kcal/mol
* CCC1=POCCO1.O, Ea = 58.0 ± 0.6 kcal/mol
* C/C=C1\OCCOP1.O, Ea = 69.0 ± 0.6 kcal/mol
* CC.O=C1OCCOP1, Ea = 83.6 ± 0.6 kcal/mol

* * *

Reactions of C=CN(S)C(=C)NC
* C=C([N-]C)/[N+](S)=C\C, Ea = 47.2 ± 0.6 kcal/mol
* C=CN(S)/C(C)=N\C, Ea = 55.4 ± 0.6 kcal/mol
* C/C=N\S.C=C=NC, Ea = 62.0 ± 0.6 kcal/mol
* C#C.CN/C(C)=N/S, Ea = 66.7 ± 0.6 kcal/mol
* C#CNC.C/C=N/S, Ea = 71.0 ± 0.6 kcal/mol

* * *

Reactions of C#COC(C)(O)CC
* C=C=O.CCC(C)=O, Ea = 17.5 ± 0.3 kcal/mol
* C=C(O)CC.C=C=O, Ea = 29.6 ± 0.3 kcal/mol
* C/C=C(/C)O.C=C=O, Ea = 30.0 ± 0.3 kcal/mol
* C#CO.CCC(C)=O, Ea = 37.8 ± 0.3 kcal/mol